Computed reactions, easiest found (gas phase, electronic energies; relative to separate molecules; ±0.04 eV)

# CC#CC1=CC(=O)OC1=O.N
1. CC#C/C(=C/C(N)=O)C(=O)O; energy change -0.41 eV, barrier 1.19 eV
2. CC#C/C(=C/C(=O)O)C(N)=O; energy change -0.44 eV, barrier 1.20 eV
3. CC#CC1=CC(N)(O)OC1=O; energy change -0.13 eV, barrier 1.58 eV
4. CC#CC1(N)CC(=O)OC1=O; energy change -0.41 eV, barrier 1.90 eV

* * *

# N.O=C1C=C(C(F)(F)F)C(=O)O1
1. NC(=O)/C(=C\C(=O)O)C(F)(F)F; energy change -0.59 eV, barrier 1.02 eV
2. NC(=O)/C=C(\C(=O)O)C(F)(F)F; energy change -0.59 eV, barrier 1.03 eV
3. NC1(O)OC(=O)C=C1C(F)(F)F; energy change -0.28 eV, barrier 1.39 eV
4. NC1(O)C=C(C(F)(F)F)C(=O)O1; energy change -0.26 eV, barrier 1.46 eV
5. NC1C(=O)OC(O)=C1C(F)(F)F; energy change 0.01 eV, barrier 2.70 eV
6. NC1(C(F)(F)F)C=C(O)OC1=O; energy change 0.10 eV, barrier 2.86 eV